[4+2] cycloaddition, calculated barrier (gas phase, electronic energies; relative to separate molecules; from a machine-learned potential)

(barrier; kcal/mol)
COC(=O)/C=C/C1CO1.c1ccncc1 → COC(=O)[C@H]1[C@H]([C@@H]2CO2)[C@@H]2C=C[C@H]1N=C2: 27.7 ± 1.1
COC(=O)/C=C/C1CO1.c1cc[nH]c1 → COC(=O)[C@H]1[C@H]([C@H]2CO2)[C@H]2C=C[C@@H]1N2: 24.3 ± 1.0
C=CC(=O)OC.Oc1ccccc1 → COC(=O)[C@H]1C[C@@H]2C=C[C@H]1C=C2O: 29.1 ± 0.5
C=COC.CC#C/C=C/C(=O)OC → COC(=O)[C@H]1C=C=C(C)[C@H](OC)C1: 36.1 ± 2.1
C=CC#CC.C=CC(=C)CF → C=CC1=C(C)CC(CF)=CC1: 25.4 ± 0.8
COC(=O)/C=C\F.c1ccoc1 → COC1=C[C@H](F)[C@H]2OC=C[C@H]2O1: 27.4 ± 0.9